Easiest reactions found, calculated (gas phase, electronic energies; closed-shell steps only)

reactant: CC(C)[C@H]1O[C@H]1c1ccc(C#N)cc1
product: CC(C)C(=O)Cc1ccc(C#N)cc1
barrier: 69.3 ± 2.3 kcal/mol
reaction energy: -23.1 ± 1.0 kcal/mol


reactant: CC(=O)O[C@H]1O[C@H]1Br
product: CC(=O)OC(Br)C=O
barrier: 36.6 ± 0.6 kcal/mol
reaction energy: -18.2 ± 0.6 kcal/mol

reactant: CC(=O)O[C@H]1O[C@H]1Br
product: CC(=O)OC(=O)CBr
barrier: 62.7 ± 2.1 kcal/mol
reaction energy: -31.6 ± 0.6 kcal/mol

reactant: CC(=O)O[C@H]1O[C@H]1Br
product: C=C(O)O[C@H]1O[C@H]1Br
barrier: 76.1 ± 0.6 kcal/mol
reaction energy: 26.1 ± 0.6 kcal/mol